Calculated reactions, lowest barriers found (gas phase, electronic energies; reactants and products apart; closed-shell steps only)

reaction, reaction energy, barrier (kJ/mol)
C=C[C@@H]1C(=N)COC[C@H]1C -> C/C=C\C(C)COCC#N | +16 ± 3 | 190 ± 3
C=C[C@@H]1C(=N)COC[C@H]1C -> C=C[C@H](C(=C)N)[C@H](C)C=O | +7 ± 3 | 280 ± 3
C=C[C@@H]1C(=N)COC[C@H]1C -> C=CC(C(=C)C)C(=N)CO | +34 ± 3 | 356 ± 3
C=C[C@@H]1C(=N)COC[C@H]1C -> C[C@@H]1COCC2=NCC[C@H]21 | -71 ± 3 | 371 ± 3
C#C[C@@H]1CC[C@]1(Cl)CC -> C=C=CCC/C(Cl)=C/C | -11 ± 3 | 209 ± 3
C#C[C@@H]1CC[C@]1(Cl)CC -> C=C=CC(Cl)(C=C)CC | +2 ± 3 | 342 ± 9
Nc1nc(=O)[nH]cc1C1CO1 -> CC(=O)c1c[nH]c(=O)nc1N | -143 ± 3 | 262 ± 9
Nc1nc(=O)[nH]cc1C1CO1 -> NC1=NC(=O)NC/C1=C\C=O | -14 ± 3 | 279 ± 9
Nc1nc(=O)[nH]cc1C1CO1 -> Nc1[nH]c(=O)ncc1C1CO1 | +28 ± 3 | 318 ± 3
C=CCCCS.C=N[C@@H]1S[C@H]1C -> C[C@@H]1S[C@H]1NCC/C=C/CCS | -104 ± 4 | 125 ± 4
C=CCCCS.C=N[C@@H]1S[C@H]1C -> C[C@H](CCCS)C/N=C1/S[C@H]1C | -88 ± 4 | 166 ± 4
CC(C)C(S)N(C)O -> CC(C)C([S-])[NH+](C)O | +53 ± 2 | 124 ± 2
CC(C)C(S)N(C)O -> C/N=C(/S)C(C)C.O | -106 ± 2 | 265 ± 2
CC(C)C(S)N(C)O -> CC(C)=C[NH+](C)[O-].S | +168 ± 2 | 302 ± 2
CC(C)C(S)N(C)O -> CC(C)CS.CN=O | +98 ± 2 | 433 ± 2
CCN(N)/C=C(/C)O -> CC/N=C/C(C)=O.N | -80 ± 2 | 122 ± 2
CCN(N)/C=C(/C)O -> CC.CC(=O)/C=N/N | -8 ± 2 | 245 ± 2
CCN(N)/C=C(/C)O -> C=C=CN(N)CC.O | +135 ± 2 | 349 ± 2
CC#C[C@@]1(S)C[C@@H]1CN=N -> CC=C=C(S)C/C=C\N=N | -32 ± 3 | 238 ± 3
CC#C[C@@]1(S)C[C@@H]1CN=N -> CC#C[C@@]1(S)C[C@@H]1/C=N/N | -24 ± 3 | 271 ± 3
CC#C[C@@]1(S)C[C@@H]1CN=N -> CC#CC(=S)CCCN=N | -45 ± 3 | 273 ± 3
CC#C[C@@]1(S)C[C@@H]1CN=N -> CC#CC(=S)C(C)CN=N | -45 ± 3 | 280 ± 3
CC#C[C@@]1(S)C[C@@H]1CN=N -> C=C=C=C(S)CCCN=N | +5 ± 3 | 310 ± 3
CC#C[C@@]1(S)C[C@@H]1CN=N -> CC#C[C@@]1(S)C[C@@H]1C.N#N | -227 ± 3 | 388 ± 3
CC=C1CNC1.S[C@]12C[C@H](C1)P2 -> CCC1(P2[C@H]3C[C@]2(S)C3)CNC1 | -115 ± 4 | 154 ± 4